Calculated reactions, lowest barriers found (gas phase, no zero-point energy; relative to separate molecules; products apart, ions in contact; closed-shell steps only; machine-learned potential)

C/C(=[O+]\C(C)(C)C)[Si](C)(C)C
1. CC(C)C.C[Si](C)(C)CC#[O+]; barrier 214 ± 4 kJ/mol, ΔE +17 ± 3 kJ/mol


C=C=C=C(O)CNCC
1. C=C1C=C(O)CN1CC; barrier 288 ± 3 kJ/mol, ΔE -168 ± 3 kJ/mol
2. C=C=C=C=O.CCNC; barrier 405 ± 3 kJ/mol, ΔE +75 ± 3 kJ/mol


CC[C@]1(Br)C(C)=C(C)C[C@@H]1F
1. Br.CCC1=C(C)C(C)=CC1F; barrier 150 ± 3 kJ/mol, ΔE +103 ± 3 kJ/mol
2. CCC1(Br)C=CC(C)=C1C.F; barrier 257 ± 3 kJ/mol, ΔE +57 ± 3 kJ/mol
3. C=C.CC1=C(Br)[C@@H](F)C[C@@H]1C; barrier 279 ± 3 kJ/mol, ΔE +135 ± 3 kJ/mol
4. C=C=C(C)C[C@H](F)[C@H](Br)CC; barrier 487 ± 3 kJ/mol, ΔE +154 ± 3 kJ/mol


CC(=O)C(C)(C#[O+])Cc1ccccc1
1. C[C@H]1C[C@@]2(CC23C=C[CH+]C=C3)C(=O)O1; barrier 219 ± 2 kJ/mol, ΔE +2 ± 2 kJ/mol


CNC(=O)OC(N)F
1. CNC(=O)O.N=CF; barrier 115 ± 2 kJ/mol, ΔE +62 ± 2 kJ/mol
2. CNC(=O)F.NC=O; barrier 171 ± 2 kJ/mol, ΔE +14 ± 2 kJ/mol
3. CNC(=O)OC=N.F; barrier 179 ± 2 kJ/mol, ΔE +62 ± 2 kJ/mol
4. CNC(N)=O.O=CF; barrier 186 ± 2 kJ/mol, ΔE +31 ± 2 kJ/mol
5. C/N=C(/O)OC(N)F; barrier 231 ± 2 kJ/mol, ΔE +89 ± 2 kJ/mol


C=C/C=N/CP.OCC1CNN1
1. C[C@H](/C=N/CP)OC[C@@H]1CNN1; barrier 229 ± 4 kJ/mol, ΔE -68 ± 4 kJ/mol


CC(C)(Cl)CP.O=C1SSC1=S
1. CC(C)(Cl)CPSSC(=O)C=S; barrier 156 ± 9 kJ/mol, ΔE -100 ± 4 kJ/mol
2. CC(C)(Cl)CPSSC(=S)C=O; barrier 179 ± 4 kJ/mol, ΔE -99 ± 4 kJ/mol


FC1=C(Cl)OCNO1
1. C=N.O=C(F)C(=O)Cl; barrier 61 ± 2 kJ/mol, ΔE -180 ± 2 kJ/mol